Computed reactions and their energies (electronic energies, gas phase; products apart; closed-shell steps only; from a machine-learned potential, ±0.6 kcal/mol)

**O=C1OC(OCS)CN(O)S1**

| product | reaction energy (kcal/mol) |
|---|---|
| C=S.O=C1OC(O)CN(O)S1 | 18.9 |
| O=C(S)OC(/C=N/O)OCS | -3.5 |
| O=CCN(O)SC(=O)OCS | 5.4 |
| O=NCC(OCS)OC(=O)S | 10.9 |
| O[C@]12O[C@@H](OCS)CN(O1)S2 | 25.4 |


**C=C1CC[C@H](O)[C@H]1CN**

| product | reaction energy (kcal/mol) |
|---|---|
| C=N.CC1=CC(O)CC1 | 19.0 |
| C/C(=C/CN)CCC=O | 5.8 |
| C=C1CCC(O)C1=C.N | 11.4 |
| C=C1CCC=C1CN.O | 6.7 |
| C=C(CC)C(C=O)CN | 6.5 |
| C=C(CCN)CCC=O | 6.9 |


**C=CC(N)C(=C)N**

| product | reaction energy (kcal/mol) |
|---|---|
| N[C@H]1[C@@H]2CC[C@]12N | 16.3 |
| C[C@H]1CC(=N)[C@@H]1N | -1.4 |
| C#CN.C/C=C/N | 40.0 |
| N=C1CCCC1N | -19.9 |